Substituent effects on [R]c1ccccn1 with hydroxide (hydrogen transfer between molecules), calculated (gas phase, no zero-point energy; relative to the pair in contact; products in contact; lowest routes found; machine-learned potential, ±3 kJ/mol)

R = fluoromethyl: FCc1ccccn1.[OH-] → FCc1ccc[c-]n1.O

R,barrier / kJ/mol,reaction energy / kJ/mol
acetyl,36,29
difluoromethyl,36,28
silyl,42,35
fluoromethyl,50,44
trimethylsilyl,71,59